Calculated reaction path (gas phase, electronic energies; ±2 kJ/mol)

CC1(C(F)F)C[OH+]1 → C[C+](CO)C(F)F (ring opening)

14
reactant, positions in Å
C -1.406 -0.163 0.275
O -0.800 -0.866 -0.915
C 0.001 0.096 -0.005
C 0.458 1.310 -0.728
C 1.032 -0.694 0.784
F 0.509 -1.922 1.045
F 2.126 -0.860 0.039
H -2.149 0.542 -0.065
H -1.686 -0.854 1.058
H -0.586 -1.788 -0.664
H -0.342 1.726 -1.334
H 1.320 1.084 -1.349
H 0.752 2.051 0.016
H 1.284 -0.204 1.725

14
transition state, 82 kJ/mol above the reactant
C -1.296 -0.189 0.271
O -1.703 -0.773 -0.942
C 0.142 0.142 0.054
C 0.572 0.941 -1.042
C 1.157 -0.452 1.012
F 1.028 -1.780 0.798
F 2.393 -0.066 0.709
H -1.850 0.743 0.426
H -1.442 -0.832 1.137
H -1.608 -1.730 -0.887
H -0.192 1.151 -1.780
H 1.542 0.638 -1.442
H 0.835 1.876 -0.486
H 0.934 -0.213 2.054

14
product, 49 kJ/mol relative to the reactant
C -1.182 -0.159 0.268
O -1.927 0.077 -0.864
C 0.233 -0.022 0.020
C 0.757 0.324 -1.265
C 1.183 -0.290 1.180
F 1.657 -1.521 0.904
F 2.172 0.601 1.133
H -1.412 0.508 1.123
H -1.288 -1.178 0.700
H -2.861 -0.081 -0.697
H 0.174 -0.148 -2.060
H 1.833 0.238 -1.358
H 0.457 1.391 -1.365
H 0.716 -0.283 2.164

Changing bonds at start, saddle and product (Å; atoms numbered as listed): O2-C3 1.55, 2.29, 2.34